Loss of water, calculated (gas phase, electronic energies; reactants and products apart; closed-shell steps only; ±0.6 kcal/mol)

barrier, reaction energy in kcal/mol
- OCOCB(O)O → O.OB1COCO1: 31, 10
- CS/C(N)=C(\C)CO → C=C(C)C(=N)SC.O: 35, 3
- O=C1C[C@H](C(O)O)[C@@H](Cl)SO1 → O.O=C[C@H]1CC(=O)OS[C@@H]1Cl: 45, 13
- CNC(C)(O)NS → C/N=C(\C)NS.O: 46, 10
- C[C@]1(O)NCCC[C@@H]1N → C=C1NCCCC1N.O: 53, 17
- C[C@H]1N[C@@H](O)CO1 → CC1N=CCO1.O: 53, 8
- C[SiH](C)C(N)N(O)CN → C[SiH](C)/C(N)=N/CN.O: 58, -35
- COCC1CC1.O=CO → COCC1CC1.O.[C-]#[O+]: 59, 9
- COC(=C=O)C(CN)NCO → C=NC(CN)C(=C=O)OC.O: 60, 14
- C[C@H](O)[C@@]1([SiH3])C[C@@H](C)C1 → C=C[C@@]1([SiH3])C[C@@H](C)C1.O: 66, 16
- CCC(O)(CBr)C(C)=O → CC/C(=C/Br)C(C)=O.O: 69, 19
- C[C@H](CCl)[C@H](CO)CCl → C=C(CCl)C(C)CCl.O: 70, 10
- C#CC(CO)CSCO → C#CC(=C)CSCO.O: 70, 10
- CN(C)COCCCO → C=CCOCN(C)C.O: 71, 12
- OCCCOCc1ccc(C(F)(F)F)cc1 → C=CCOCc1ccc(C(F)(F)F)cc1.O: 72, 14
- CCC(O)(CBr)C(C)=O → C/C=C(/CBr)C(C)=O.O: 74, 16
- OCCCOCS → C=CCOCS.O: 74, 13
- C#CCCOCC(=O)O → C#CC1COCC1=O.O: 77, 17
- C=CC(O)(O)CO → C=C/C(O)=C\O.O: 77, 20
- CC(=O)CCOCCO → C=COCCC(C)=O.O: 77, 9
- CCC(C)(C)OC(C)CO → C=C(C)OC(C)(C)CC.O: 77, 12
- C=C(O)CC(C)SC → C=C=CC(C)SC.O: 82, 29
- N/N=C(\N)C1(O)CC1 → N/N=C(\N)C1=CC1.O: 85, 39
- COCB(O)O → O.OB1COC1: 86, 74
- OC/C(O)=C\S → O.OC=C=CS: 90, 28